Easiest reactions found, calculated (gas phase, no zero-point energy; reactants and products apart; closed-shell steps only)

C=NCC(N)(CC)OC
1. C=NC.CCC(=N)OC; barrier 54.2 ± 0.6 kcal/mol, energy change 8.4 ± 0.6 kcal/mol
2. C=NCC(=N)CC.CO; barrier 54.7 ± 0.6 kcal/mol, energy change 14.5 ± 0.6 kcal/mol
3. C=N/C=C(/N)CC.CO; barrier 54.8 ± 0.6 kcal/mol, energy change 12.9 ± 0.6 kcal/mol
4. CCC1(OC)CNCN1; barrier 57.6 ± 0.7 kcal/mol, energy change -7.6 ± 0.6 kcal/mol
5. C=NCC(=N)OC.CC; barrier 97.2 ± 0.6 kcal/mol, energy change 7.8 ± 0.6 kcal/mol


COCC(F)COC(F)(F)F
1. CO/C=C\COC(F)(F)F.F; barrier 65.1 ± 0.8 kcal/mol, energy change 10.6 ± 0.8 kcal/mol
2. COC/C=C/OC(F)(F)F.F; barrier 66.1 ± 0.8 kcal/mol, energy change 14.0 ± 0.8 kcal/mol
3. CO/C=C/COC(F)(F)F.F; barrier 66.3 ± 0.8 kcal/mol, energy change 8.5 ± 0.8 kcal/mol
4. C=C(F)COC.OC(F)(F)F; barrier 71.3 ± 0.8 kcal/mol, energy change 13.7 ± 0.8 kcal/mol
5. C=O.CC(F)COC(F)(F)F; barrier 90.8 ± 2.2 kcal/mol, energy change 7.0 ± 0.8 kcal/mol
6. C[C@@H](OC(F)(F)F)[C@H](F)CO; barrier 108.8 ± 2.1 kcal/mol, energy change -13.6 ± 0.8 kcal/mol


BC(C)/N=N/O
1. BC(C)NN=O; barrier 34.4 ± 0.4 kcal/mol, energy change 0.4 ± 0.4 kcal/mol
2. B/C(C)=N\NO; barrier 40.2 ± 0.4 kcal/mol, energy change 13.8 ± 0.4 kcal/mol
3. CC1[BH-]2N(O)[NH+]21; barrier 46.9 ± 0.5 kcal/mol, energy change 5.3 ± 0.4 kcal/mol


C1=CC2=C(CS2)O1.SC1=CCO1
1. S=C1OC[C@@H]1[C@@]12C=CO[C@@H]1CS2; barrier 10.5 ± 0.9 kcal/mol, energy change -54.7 ± 0.8 kcal/mol
2. S[C@@]12OC[C@@H]1[C@@H]1C=C3SC[C@@]32O1; barrier 16.9 ± 0.8 kcal/mol, energy change -30.7 ± 0.8 kcal/mol
3. S=C1OC[C@@H]1[C@H]1COC2=C1SC2; barrier 18.6 ± 0.8 kcal/mol, energy change -35.8 ± 0.8 kcal/mol
4. S[C@@]1([C@H]2CC3=C(CS3)O2)C=CO1; barrier 38.5 ± 0.9 kcal/mol, energy change -15.0 ± 0.8 kcal/mol